Calculated relative energies of isomers, kcal/mol (electronic energies, gas phase; best shapes found; ±0.8 kcal/mol)

CC1(C)C=C(N)C(Cl)N1CF  0.0
CC1(C)CC(=N)C(Cl)N1CF  1.9
C=C(C)/C=C(/N)C(Cl)NCF  17.4
CC(C)=CC(N)(Cl)/C=N\CF  23.0
CC(C)(C=C=N)N(CF)CCl  31.3
CC1(C)[C@@H]2[C@H](N)[C@]2(Cl)N1CF  45.2